Loss of ammonia, calculated barrier and reaction energy (gas phase, no zero-point energy; products apart; closed-shell steps only)

barrier, reaction energy in kcal/mol
- N[C@@](O)(Cl)[C@@]1(Cl)N=CN1O → N.O=C(Cl)C1(Cl)N=CN1O: 36.8 ± 0.7, 10.2 ± 0.7
- CN(N)C(N)(O)F → CN(N)C(=O)F.N: 39.0 ± 0.5, 1.2 ± 0.5
- CN/C=C1\CNC(C)(N)C1 → CN/C=C1\CN=C(C)C1.N: 57.5 ± 0.7, 7.1 ± 0.7
- CB/C(C)=C1\CC1(N)CC → CB/C(C)=C1C=C\1CC.N: 59.7 ± 0.7, 23.5 ± 0.7
- CP(C)N → C=PC.N: 60.7 ± 0.3, 32.9 ± 0.3
- CCC(C)(N)SN → C/C=C(\C)SN.N: 73.3 ± 0.5, 17.7 ± 0.5
- CN(N)C(N)(O)F → C=NC(N)(O)F.N: 74.5 ± 0.5, -2.7 ± 0.5
- CC[C@@](N)(O)[C@H](C)SN → C/C=C(\O)C(C)SN.N: 83.8 ± 0.6, 17.1 ± 0.6
- NC1(F)CCCOC1 → FC1=COCCC1.N: 84.4 ± 0.6, 24.7 ± 0.6
- COC(C)(C)/C=C(/C)N → CC#CC(C)(C)OC.N: 115.7 ± 0.7, 33.7 ± 0.6